Calculated relative energies of isomers, eV (gas phase, no zero-point energy; best shapes found)

C=CC/C=C(/C)F < C=CCC(=C)CF < C=CCC/C=C/F < C=CC[C@@H]1C[C@H]1F
0.00, 0.21 ± 0.02, 0.26 ± 0.02, 0.59 ± 0.02

CC(C)(C#CC=C=N)CF < CC(C)(C#CC#CN)CF < CC1(CF)CC1=C=C=CN
0.00, 0.35 ± 0.03, 0.85 ± 0.03

C=C/N=C/CCCC < C/C=N\C=C\CCC < CCC[C@@H]1C=N[C@@H]1C < C[C]N/C=C/CCC
0.00, 0.04 ± 0.02, 0.29 ± 0.02, 1.44 ± 0.02

CSC1CCN=CN1N < C=NCC/C(=N/N)SC < CSC1CCN[C]N1N < CS[C-]1CCN=CN1[NH3+]
0.00, 0.56 ± 0.03, 0.96 ± 0.03, 2.97 ± 0.03

CO[C@@H]1O[Si@H](N)C[C@@H]1N < COC(O[SiH2]N)C(C)=N < C=C(N)C(OC)O[SiH2]N
0.00, 0.83 ± 0.03, 1.04 ± 0.03

CC(=O)N(OC(O)Br)C(N)=O < C[C@@]1(O)O[C@@H](Br)ON1C(N)=O < CC(=O)OC(Br)O/N=C(\N)O < C[C@@]1(O)O[C@@H](Br)ON1C(=N)O
0.00, 0.27 ± 0.03, 0.46 ± 0.03, 1.07 ± 0.03

CC1CC(C=C=O)=NS1 < CC(C)SN=C=C=C=O < C[C@@H]1C[C@H]2C(=C=O)N2S1
0.00, 1.22 ± 0.03, 2.08 ± 0.03

C/C=N\C(S)=N/C#N < C/C=[NH+]/C([S-])=N\C#N < CC1N=C=NC(=S)N1
0.00, 0.51 ± 0.03, 0.99 ± 0.03

C/N=C/C(C)=C(\CO)C(C)O < CC/C(=C(C)\C=N\O)C(C)O < C=C(/C(C)=C\N(C)O)C(C)O
0.00, 0.92 ± 0.03, 1.54 ± 0.03

C=C1CCCC(CC)C1 ≈ C=C1CCC[C@@H](C)[C@H]1C < C[C@@H]1[C@H]2CCC[C@]1(C)C2
0.00, 0.00, 0.34 ± 0.02